Lowest calculated barriers found (gas phase, electronic energies; reactants and products apart; from a machine-learned potential)

# CCCC(=O)OOC
→ C=O.CCCC(=O)O: barrier 157 ± 1 kJ/mol, ΔE -209 ± 1 kJ/mol  (loss of formaldehyde)
# CCO[C@H]1O[C@H]1C
→ CCOCC(C)=O: barrier 221 ± 1 kJ/mol, ΔE -76 ± 1 kJ/mol
→ C=CC(O)OCC: barrier 252 ± 1 kJ/mol, ΔE -41 ± 1 kJ/mol
→ CCOC(=O)CC: barrier 270 ± 8 kJ/mol, ΔE -172 ± 1 kJ/mol
→ C=C.C[C@@H]1O[C@@H]1O: barrier 291 ± 1 kJ/mol, ΔE 79 ± 1 kJ/mol  (loss of ethylene)
# CC(=N)C(N)C1=CC1
→ CC#N.NC=C1CC1: barrier 163 ± 2 kJ/mol, ΔE -46 ± 2 kJ/mol
→ C=C(N)C(N)C1=CC1: barrier 291 ± 2 kJ/mol, ΔE 17 ± 2 kJ/mol  ([1,3] hydrogen shift)
# C/C=C(/C)OCl.Nc1nnco1
→ CC(=O)C(C)n1ncoc1=N.Cl: barrier 14 ± 9 kJ/mol, ΔE -225 ± 4 kJ/mol
→ C[C@H](n1ncoc1=N)[C@](C)(O)Cl: barrier 37 ± 9 kJ/mol, ΔE -268 ± 4 kJ/mol
→ CCC(C)(OCl)n1ncoc1=N: barrier 155 ± 4 kJ/mol, ΔE -75 ± 4 kJ/mol  (addition)
→ C=C[C@](C)(OCl)[C@@H]1NN=C(N)O1: barrier 173 ± 4 kJ/mol, ΔE -2 ± 4 kJ/mol  (addition)
# C=[O+][O-].CSC(=O)C[Si](C)(C)C
→ CSC1(C[Si](C)(C)C)OCOO1: barrier 3 ± 4 kJ/mol, ΔE -165 ± 4 kJ/mol  ([3+2] cycloaddition)
→ C=O.CS(=O)C(=O)C[Si](C)(C)C: barrier 34 ± 4 kJ/mol, ΔE -289 ± 4 kJ/mol  (substitution at oxygen)
# Br.CSC(=O)CCl
→ CSC(O)(Br)CCl: barrier 76 ± 2 kJ/mol, ΔE -3 ± 2 kJ/mol  (addition)
→ CS.O=C(Br)CCl: barrier 91 ± 2 kJ/mol, ΔE 32 ± 2 kJ/mol